Computed reactions and their energies (gas phase, no zero-point energy; products apart; closed-shell steps only; from a machine-learned potential, ±0.6 kcal/mol)

reactant: C=C(N)C1(C)CN=CO1
product: CC1=C(N)CN(C=O)C1
reaction energy: -12.5 kcal/mol

reactant: C=C(N)C1(C)CN=CO1
product: C=C1N[C@H]2NC[C@]1(C)O2
reaction energy: +6.1 kcal/mol

reactant: C=C(N)C1(C)CN=CO1
product: C=NC1CC(N)=C(C)O1
reaction energy: +12.5 kcal/mol

reactant: C=C(N)C1(C)CN=CO1
product: C=C(N)C(C)/C=N\C=O
reaction energy: +6.7 kcal/mol

reactant: C=C(N)C1(C)CN=CO1
product: C=C1NC=NCC1(C)O
reaction energy: -1.9 kcal/mol

reactant: C=C(N)C1(C)CN=CO1
product: C=C(N)C(=C)CNC=O
reaction energy: +1.2 kcal/mol

reactant: C=C(N)C1(C)CN=CO1
product: C[C@]12C=N[C@H](C[C@H]1N)O2
reaction energy: +2.5 kcal/mol

reactant: C=C(N)C1(C)CN=CO1
product: C=CN.Cc1cnco1
reaction energy: +12.9 kcal/mol

* * *

reactant: CO[C@H](CF)[C@@H](C)C=O
product: C/C(C=O)=C\CF.CO
reaction energy: +12.1 kcal/mol

reactant: CO[C@H](CF)[C@@H](C)C=O
product: C/C=C\O.CO/C=C\F
reaction energy: +33.4 kcal/mol

reactant: CO[C@H](CF)[C@@H](C)C=O
product: C=C(OC)C(C)C=O.F
reaction energy: +4.7 kcal/mol

reactant: CO[C@H](CF)[C@@H](C)C=O
product: CC(C=O)/C=C/F.CO
reaction energy: +17.3 kcal/mol

reactant: CO[C@H](CF)[C@@H](C)C=O
product: C=CC(CF)OC.C=O
reaction energy: +31.8 kcal/mol

reactant: CO[C@H](CF)[C@@H](C)C=O
product: C.C[C@@H](C=O)[C@H](F)C=O
reaction energy: +0.4 kcal/mol

reactant: CO[C@H](CF)[C@@H](C)C=O
product: CC(=O)[C@H](C)[C@H](O)CF
reaction energy: -20.5 kcal/mol

* * *

reactant: CNC1C(C)=C1O[SiH3]
product: CN/C=C(/C)[C]O[SiH3]
reaction energy: -1.8 kcal/mol

reactant: CNC1C(C)=C1O[SiH3]
product: C=N.CC1=CC1O[SiH3]
reaction energy: +15.3 kcal/mol

reactant: CNC1C(C)=C1O[SiH3]
product: C=N.CC1C=C1O[SiH3]
reaction energy: +21.6 kcal/mol

reactant: CNC1C(C)=C1O[SiH3]
product: C=C1C=C1O[SiH3].CN
reaction energy: +25.4 kcal/mol

reactant: CNC1C(C)=C1O[SiH3]
product: CC1=C2O[SiH2]N(C)C12.[H][H]
reaction energy: +18.4 kcal/mol

* * *

reactant: C=C1CN=C(N)NN1
product: C=C1CNC(=N)NN1
reaction energy: +3.1 kcal/mol

reactant: C=C1CN=C(N)NN1
product: N=C1CN(C(=N)N)C1
reaction energy: -5.3 kcal/mol

reactant: C=C1CN=C(N)NN1
product: C=C=N.C=NC(=N)N
reaction energy: +18.8 kcal/mol

reactant: C=C1CN=C(N)NN1
product: C=C1CN=C([NH-])[NH2+]N1
reaction energy: +40.5 kcal/mol

reactant: C=C1CN=C(N)NN1
product: CC1=NNC(N)=NC1
reaction energy: -18.7 kcal/mol

reactant: C=C1CN=C(N)NN1
product: CC12CN1C(N)=NN2
reaction energy: +7.5 kcal/mol

reactant: C=C1CN=C(N)NN1
product: C=C1[CH-]N=C(N)N[NH2+]1
reaction energy: +58.0 kcal/mol